Calculated reaction energies (gas phase, no zero-point energy; relative to separate molecules; ±0.9 kcal/mol)

Reactant: N#CCc1ccco1.c1c[nH]cn1
Product: N#CC[C@@]12C=C[C@@H](O1)N1C=CN[C@H]12
Reaction energy: +22 kcal/mol

Reactant: N#CCc1ccco1.c1c[nH]cn1
Product: N=C(Cc1ccco1)C1C=NC=N1
Reaction energy: +8 kcal/mol

Reactant: N#CCc1ccco1.c1c[nH]cn1
Product: N#CCC1(c2ncc[nH]2)C=CCO1
Reaction energy: -11 kcal/mol

Reactant: N#CCc1ccco1.c1c[nH]cn1
Product: N#CC[C@@]1([C@@H]2C=NC=N2)CC=CO1
Reaction energy: +8 kcal/mol

Reactant: N#CCc1ccco1.c1c[nH]cn1
Product: N#CCC1=CCC(n2ccnc2)O1
Reaction energy: -6 kcal/mol

Reactant: N#CCc1ccco1.c1c[nH]cn1
Product: N#CC[C@@]1([C@@H]2N=C=CN2)CC=CO1
Reaction energy: +70 kcal/mol